Isomers by computed energy, kcal/mol (gas phase, electronic energies; best shapes found)

CNSC#CC(F)C#N  0.0
CNS[C]/C=C(/F)C#N  13.9 ± 0.6
C/N=[S+]\[C-]=C/C(F)C#N  17.8 ± 0.6
C/N=[S+]/[C-]=C/C(F)C#N  24.1 ± 0.6

Clc1coc(Cl)n1  0.0
O=C(Cl)N=C=CCl  21.2 ± 0.5
ClC1=NC(Cl)[C]O1  57.4 ± 0.5

CCCC(=O)CO  0.0
CC/C=C(\O)CO  11.6 ± 0.3
CCC/C(O)=C\O  14.9 ± 0.3
CCCC1(O)CO1  20.6 ± 0.3

CC(=O)C(O)P(C)C  0.0
CP(C)C(C)(O)C=O  5.0 ± 0.6
C/C(O)=C(\O)P(C)C  11.6 ± 0.6
C=C(O)C(O)P(C)C  16.1 ± 0.6
CP(C)[C@@H]1O[C@]1(C)O  19.7 ± 0.6
CP(C)[C@@H]1O[C@@]1(C)O  21.7 ± 0.6

C=CC1C=CCN=C1OC  0.0
CO[C@@]12N=CC=C[C@@H]1[C@@H]2C  8.1 ± 0.7
C=CC1(OC)C=CCC=N1  11.5 ± 0.7

CC1=NCCC1=O  0.0
CC1=C([O-])CC=[NH+]1  26.0 ± 0.5
C/C=N/C(C)=C=O  27.4 ± 0.5
C=CNC(C)=C=O  36.3 ± 0.5

ClC1=C2OCCC2CC1  0.0
CCOC1=CCC=C1Cl  7.8 ± 0.6
CCOC1=C(Cl)CC=C1  10.5 ± 0.6
CCOC1=C(Cl)C=CC1  11.1 ± 0.6
C/C=[O+]/[C-]1CCC=C1Cl  58.1 ± 2.1

C=C(Cl)C=C(N)N  0.0
NC1=CC(N)(Cl)C1  8.6 ± 0.5
NC1(N)C=C(Cl)C1  15.6 ± 0.5

CCC1OCC(=S)O1  0.0
C/C=C\SC(=O)CO  2.4 ± 0.6
CC(C=O)C(=S)CO  9.8 ± 0.6
C/C=C\OC(=S)CO  14.4 ± 0.6
C/C=C\O/C(S)=C\O  26.0 ± 0.6
C=C[C@@H]1O[C@@]1(S)CO  32.3 ± 0.6
C/C=C\OC1(S)CO1  39.4 ± 0.6

CC(=O)C(O)c1ccc(N)cc1  0.0
C/C(O)=C(\O)c1ccc(N)cc1  10.4 ± 0.8
CC(=O)C(O)C1=CCC(=N)C=C1  26.8 ± 0.8